Calculated reactions, lowest barriers found (gas phase, electronic energies; products apart)

NC(=O)CSSCF

| product | reaction energy (kJ/mol) | barrier (kJ/mol) |
|---|---|---|
| N=C(O)CSSCF | +52 ± 2 | 200 ± 2 |
| N/C(O)=C\SSCF | +74 ± 2 | 255 ± 2 |
| FCS.NC(=O)C=S | +121 ± 2 | 283 ± 2 |
| FC=S.NC(=O)CS | +96 ± 2 | 313 ± 9 |
| CSSCF.N=C=O | +64 ± 2 | 366 ± 2 |